Calculated relative energies of isomers, kJ/mol (gas phase, electronic energies; best shapes found; from a machine-learned potential, ±3 kJ/mol)

isomer,energy
CCC#C/C(C)=C(/C)CS,0
CCC=C=C(C)CC(C)=S,5
CCC#CC(C)(C)C(C)=S,6
CCC#C[C@]1(C)C[C@]1(C)S,49

isomer,energy
Cc1nsc(=O)o1,0
N=C1CSC(=O)O1,3
O=C1CC(=O)SN1,20
C=C1NSC(=O)O1,103